Calculated reaction path (gas phase, no zero-point energy; ±0.6 kcal/mol)

COC[C@@]12OC[C@@H]1[C@@H]2Cl → COCC1(Cl)C=CCO1

Reactant (Å):
C 0.877 1.336 2.522
O 0.616 1.041 1.168
C 0.199 -0.290 1.001
C -0.086 -0.515 -0.444
O -0.510 -1.815 -0.813
C -1.425 -1.255 -1.795
C -0.965 0.159 -1.499
C 0.530 0.214 -1.579
Cl 1.444 -0.598 -2.838
H 1.663 0.690 2.922
H 1.204 2.371 2.568
H -0.024 1.215 3.131
H 0.979 -0.993 1.320
H -0.702 -0.496 1.591
H -2.453 -1.446 -1.494
H -1.229 -1.640 -2.795
H -1.581 1.043 -1.470
H 0.953 1.170 -1.315

Transition state (Å), 14 kcal/mol above it:
C 1.422 1.043 2.550
O 0.878 0.926 1.253
C 0.256 -0.314 1.070
C -0.250 -0.400 -0.322
O -0.860 -1.556 -0.648
C -1.654 -1.151 -1.782
C -1.311 0.296 -1.866
C 0.048 0.464 -1.431
Cl 1.447 -0.186 -2.603
H 2.178 0.272 2.728
H 1.885 2.022 2.615
H 0.642 0.958 3.312
H 0.963 -1.144 1.213
H -0.568 -0.460 1.778
H -2.690 -1.352 -1.525
H -1.360 -1.730 -2.661
H -1.921 1.051 -2.337
H 0.382 1.454 -1.164

Product (Å), at -35 kcal/mol:
C 1.757 0.825 2.422
O 1.205 0.832 1.124
C 0.429 -0.312 0.892
C 0.065 -0.368 -0.576
O -0.823 -1.414 -0.775
C -1.807 -1.030 -1.741
C -1.662 0.454 -1.842
C -0.589 0.841 -1.159
Cl 1.612 -0.667 -1.520
H 2.459 -0.004 2.541
H 2.284 1.765 2.552
H 0.978 0.740 3.184
H 0.966 -1.226 1.161
H -0.507 -0.272 1.461
H -2.778 -1.353 -1.372
H -1.607 -1.528 -2.694
H -2.321 1.081 -2.421
H -0.173 1.829 -1.055

Bond lengths, start to saddle to product (Å; atoms in order): C4-C7 1.53, 2.00, 2.29; C8-Cl9 1.75, 1.94, 2.69; C4-Cl9 2.84, 2.85, 1.84